Easiest reactions found, calculated (electronic energies, gas phase; reactants and products apart; closed-shell steps only; from a machine-learned potential)

Reactions of CB(C(=O)S)[C@H](C)C[C@@H](C)O

| product | reaction energy (eV) | barrier (eV) |
|---|---|---|
| CC(O)CC(C)[B-](C)(S)C#[O+] | -0.78 ± 0.03 | 0.15 ± 0.03 |
| CB(C(O)=S)[C@H](C)C[C@@H](C)O | -0.08 ± 0.03 | 1.29 ± 0.03 |
| CB[C@H](C)C[C@@H](C)O.O=C=S | 0.01 ± 0.03 | 1.77 ± 0.03 |
| C/C=C/C(C)B(C)C(=O)S.O | 0.43 ± 0.03 | 2.80 ± 0.03 |
| C=CCC(C)B(C)C(=O)S.O | 0.62 ± 0.03 | 3.04 ± 0.03 |

Reactions of FC1(Br)CCNCS1

| product | reaction energy (eV) | barrier (eV) |
|---|---|---|
| Br.FC1=CCNCS1 | 0.88 ± 0.03 | 1.73 ± 0.03 |
| C=NCCC(F)(S)Br | 0.80 ± 0.02 | 1.75 ± 0.03 |
| F/C(Br)=C/CNCS | 1.12 ± 0.02 | 3.71 ± 0.09 |
| C=NCSC(C)(F)Br | 0.82 ± 0.02 | 4.59 ± 0.03 |

Reactions of NCN(N)C1OC=C1Cl

| product | reaction energy (eV) | barrier (eV) |
|---|---|---|
| NCN(N)/C=C(\Cl)C=O | -1.24 ± 0.03 | 0.18 ± 0.03 |
| C#CCl.NCN(N)C=O | 0.26 ± 0.03 | 2.17 ± 0.03 |
| ClC1=COC1.N/C=N/N | 0.58 ± 0.03 | 2.33 ± 0.03 |

Reactions of O=C(O)C1=CN(O)O1

| product | reaction energy (eV) | barrier (eV) |
|---|---|---|
| O=C(O)C(=O)/C=N/O | -2.44 ± 0.02 | 0.21 ± 0.02 |

Reactions of C#CCC(F)=S.NC1=NC1Cl

| product | reaction energy (eV) | barrier (eV) |
|---|---|---|
| C#CC[C@H](F)S[C@@]1(N)N=C1Cl | -0.33 ± 0.03 | 1.61 ± 0.03 |
| C=C(CC(F)=S)N1C(N)=C1Cl | 0.19 ± 0.03 | 1.74 ± 0.03 |
| NC1(/C=C/CC(F)=S)N=C1Cl | -1.46 ± 0.03 | 1.77 ± 0.09 |
| C#CCC(F)SN1C(N)=C1Cl | 1.34 ± 0.03 | 1.79 ± 0.03 |
| C=C(CC(F)=S)N1C(=N)C1Cl | -1.28 ± 0.03 | 1.85 ± 0.03 |

Reactions of CC1=C=CC(=O)C(F)(F)C1

| product | reaction energy (eV) | barrier (eV) |
|---|---|---|
| C=C1CC(F)(F)C2(O)C=C12 | 0.99 ± 0.03 | 2.02 ± 0.03 |
| C=C(F)F.CC#CC=C=O | 1.02 ± 0.03 | 2.58 ± 0.04 |
| C#CC(=C)CC(F)(F)C=O | 0.08 ± 0.03 | 2.97 ± 0.03 |
| CC1=C=CC(=O)C(F)=C1.F | 0.96 ± 0.03 | 3.00 ± 0.03 |

Reactions of CO[SiH2][C@H]([SiH3])[C@H](C)S

| product | reaction energy (eV) | barrier (eV) |
|---|---|---|
| C/C=C(/[SiH3])[SiH2]OC.S | 0.83 ± 0.02 | 2.69 ± 0.03 |
| C=CC([SiH3])[SiH2]OC.S | 0.87 ± 0.02 | 2.74 ± 0.03 |
| CO/[SiH]=C/C(C)S.[SiH4] | 2.23 ± 0.02 | 2.82 ± 0.02 |
| CC=S.CO[SiH2]C[SiH3] | 0.79 ± 0.02 | 3.27 ± 0.02 |
| C=O.CC(S)C([SiH3])[SiH3] | 2.11 ± 0.02 | 3.46 ± 0.02 |
| C.CO[SiH2]C([SiH3])C=S | 0.67 ± 0.02 | 3.79 ± 0.09 |
| C=CS.CO[SiH2]C[SiH3] | 0.90 ± 0.02 | 4.31 ± 0.09 |

Reactions of C#C/C(C)=C\S.FCCC#CCl

| product | reaction energy (eV) | barrier (eV) |
|---|---|---|
| CC1=C=CC(Cl)=C(CCF)C1S | -1.67 ± 0.04 | 1.44 ± 0.04 |
| CC1=C=CC(CCF)=C(Cl)C1S | -1.61 ± 0.04 | 1.47 ± 0.04 |

Reactions of CC(=N)C1=C=NCNC1

| product | reaction energy (eV) | barrier (eV) |
|---|---|---|
| CC1=C(C#N)CNCN1 | -2.13 ± 0.03 | 0.25 ± 0.03 |
| C=C(C#N)C(C)=N.C=N | -0.57 ± 0.03 | 0.51 ± 0.03 |
| C=NCNC#CC(C)=N | 0.33 ± 0.03 | 2.52 ± 0.03 |

Reactions of CCC12OCC(=NO1)O2

| product | reaction energy (eV) | barrier (eV) |
|---|---|---|
| CCC(=O)OCC#[N+][O-] | -1.97 ± 0.03 | 0.23 ± 0.03 |
| CCC(=O)OC(=N)C=O | -4.07 ± 0.03 | 2.19 ± 0.03 |

Reactions of BrC1=CC1Br.O=C=C=C(S)S

| product | reaction energy (eV) | barrier (eV) |
|---|---|---|
| O=C=C(C(=S)S)[C@@H]1[C@@H](Br)[C@H]1Br | -2.82 ± 0.03 | 0.47 ± 0.04 |
| O=C=C(C(=S)S)[C@]1(Br)C[C@H]1Br | -2.86 ± 0.03 | 0.52 ± 0.03 |

Reactions of CC(N)/C=C/O.[SiH3]CC=S

| product | reaction energy (eV) | barrier (eV) |
|---|---|---|
| C[C@H](N)[C@@H](C=O)[C@@H](S)C[SiH3] | -1.21 ± 0.03 | 0.81 ± 0.03 |
| C[C@H](N)/C=C/O[C@H](S)C[SiH3] | -0.49 ± 0.03 | 1.36 ± 0.03 |
| CC(N)/C=C/OSCC[SiH3] | -0.10 ± 0.03 | 2.44 ± 0.03 |